Substituent effects on [R]C1CSCS1, calculated (electronic energies, gas phase; closed-shell steps only; lowest routes found)

R = tert-butyl: CC(C)(C)C1CSCS1 → CC(C)(C)/C=C/SCS

R,barrier / kJ/mol,reaction energy / kJ/mol
methoxy,256 ± 2,77 ± 2
2-furyl,261 ± 9,64 ± 3
methylthio,264 ± 2,72 ± 2
4-cyanophenyl,273 ± 9,64 ± 4
isopropenyl,274 ± 9,64 ± 2
dimethylphosphino,283 ± 2,76 ± 2
tert-butyl,291 ± 3,74 ± 3
isopropyl,297 ± 2,78 ± 2
ethyl,298 ± 2,80 ± 2
methyl,300 ± 2,79 ± 2
aminomethyl,300 ± 2,83 ± 2
chloro,301 ± 9,82 ± 2
trimethylsilyl,303 ± 3,74 ± 3
2-oxopropyl,304 ± 3,85 ± 3
bromo,307 ± 9,86 ± 2
fluoro,308 ± 2,88 ± 2
carboxymethyl,308 ± 3,84 ± 3
oxiranyl,309 ± 2,83 ± 2
dihydroxyboryl,312 ± 2,62 ± 2
methoxymethyl,320 ± 2,87 ± 2
cyanomethyl,320 ± 2,90 ± 2
difluoromethyl,330 ± 2,85 ± 2